Calculated relative energies of isomers, kJ/mol (gas phase, electronic energies; best shapes found)

CC1=CCCCC(C)C1  0
C=C(C)/C=C(\C)CCC  64 ± 2
C=C(C)C/C(C)=C\CC  67 ± 2
C/C=C/C1(C)CC1(C)C  93 ± 2
C/C=C\C1(C)CC1(C)C  98 ± 2

N=CC1SSCC1=O  0
N=CC1(S)SCC1=O  67 ± 2
N=CC(=S)/C(O)=C/S  74 ± 2
N=CC(=S)C(=O)CS  82 ± 2
N=C=C(S)C(=O)CS  93 ± 2
N=CC(=S)C1(O)CS1  96 ± 2
[NH2+]=CC(=S)C(=O)C[S-]  185 ± 9
N=CC(=S)C(=[OH+])C[S-]  215 ± 9

C=C1C=C(N)O/C(=N\O)N1  0
C=C1C=C(N)OC(NO)=N1  2 ± 3
C=C(C=C=N)/N=C(\O)NO  95 ± 3
C=C(/C=C(/N)O)N=C=NO  100 ± 3

CC1=C(C=O)NC1  0
C=C1CN/C1=C\O  35 ± 2
C=C1CNC1[C]O  205 ± 2
OC1CC2=C1NC2  221 ± 2

C#CC1(C)CCP1OC  0
C#C[C@@]1(C)[C@H](C)P1OC  12 ± 3
C#CC(C)(C=C)POC  47 ± 3
COPC1CC=C=C1C  157 ± 9

C[C@@H]1CCC[C@@H]1C(=O)CN  0
C=C(C(=O)CN)C(C)CC  57 ± 3
CC[C@@H](C)[C@@]1(C)NCC1=O  88 ± 3